Isomers, calculated energies in kcal/mol (gas phase, electronic energies; best shapes found; machine-learned potential)

Nc1ccc(C2CCN=CO2)cc1  0.0
C=CC(OC=N)c1ccc(N)cc1  15.2 ± 0.9
C=C/C(OC=N)=C1/C=CC(N)=CC1  41.7 ± 0.9

CN=C=C1CCN=C1S  0.0
CN=C=CC(=S)N1CC1  24.6 ± 0.6
CNC#CC(=S)N1CC1  41.9 ± 0.6
CN=C=C=C(S)N1CC1  49.4 ± 0.6
CN=C=C=C([S-])[NH+]1CC1  60.3 ± 0.6
CN=C=C/C(S)=[N+]1\[CH-]C1  78.0 ± 0.6

C=C1C=C(C)SC1N  0.0
CC(=S)C1C/C1=C\N  34.5 ± 0.6
C/C(S)=C\CC#CN  40.9 ± 0.6
C=C(C=[NH2+])/C=C(\C)[S-]  47.9 ± 2.1
C[C@H]1S[C@H](N)C2=C[C@@H]21  50.2 ± 0.6
C[C@H]1S[C@@H](N)C2=C1C2  59.7 ± 0.6

N=C1CCP1N  0.0
NC1=CCP1N  0.6 ± 0.4
C=C/C(N)=P/N  0.8 ± 0.4
C=C/C(N)=P\N  5.7 ± 0.4
NC1=PCC1N  8.2 ± 0.4
N=C1C2C[PH]12N  40.3 ± 0.4